Computed reactions, easiest found (gas phase, electronic energies; products apart, ions in contact; closed-shell steps only)

reaction, barrier, reaction energy (kcal/mol)
CCC(=S)O/C(C)=C\Cl>>CCC(=O)S/C(C)=C\Cl  40 ± 1  -12 ± 1
CCC(=S)O/C(C)=C\Cl>>CCC(=S)C(Cl)C(C)=O  60 ± 1  -8 ± 1
CCC(=S)O/C(C)=C\Cl>>C=C=CCl.CCC(=O)S  61 ± 1  27 ± 1
CCC(=S)O/C(C)=C\Cl>>C/C=C(/S)O/C(C)=C\Cl  61 ± 1  14 ± 1
CCC(=S)O/C(C)=C\Cl>>CC(=O)CCl.CC=C=S  61 ± 1  19 ± 1
C#C[C@@](C)(N)C[C@H](Br)CO>>C#C.C/C(N)=C/C(Br)CO  68 ± 1  17 ± 1
C#C[C@@](C)(N)C[C@H](Br)CO>>C[C@@]1(N)C=COC[C@@H](Br)C1  82 ± 1  -24 ± 1
C#C[C@@](C)(N)C[C@H](Br)CO>>C[C@]12C[C@H](Br)COC[C-]1[NH2+]2  83 ± 1  44 ± 1
C#C[C@@](C)(N)C[C@H](Br)CO>>C=C1[C@H]([C@H](Br)CO)[C@]1(C)N  91 ± 1  1 ± 1
C#C[C@@](C)(N)C[C@H](Br)CO>>C=C1N[C@@]1(C)C[C@H](Br)CO  91 ± 1  3 ± 1
C#C[C@@](C)(N)C[C@H](Br)CO>>C#CC(C)(N)CCBr.C=O  101 ± 1  21 ± 1
CN(C#N)/C=C/O>>CN(C#N)CC=O  61 ± 1  -8 ± 1
CN(C#N)/C=C/O>>CN1C(=N)C1C=O  62 ± 1  16 ± 1
CN(C#N)/C=C/O>>C#CN(C)C#N.O  75 ± 1  33 ± 1
CN(C#N)/C=C/O>>C#CO.CN=C=N  77 ± 1  44 ± 1
C[C@@H](N)[C@](O)(Cl)ON>>CC(N)C(=O)ON.Cl  29 ± 1  0 ± 1
C[C@@H](N)[C@](O)(Cl)ON>>C/C(N)=C(/O)ON.Cl  36 ± 1  24 ± 1
C[C@@H](N)[C@](O)(Cl)ON>>CC(N)C(=O)Cl.NO  48 ± 1  10 ± 1
C[C@@H](N)[C@](O)(Cl)ON>>C[C@@](O)(ON)[C@@H](N)Cl  56 ± 1  -1 ± 1
CC#CC(Cl)C[O-]>>CC#CC1CO1.[Cl-]  4 ± 1  -17 ± 1
CC#CC(Cl)C[O-]>>CC1=[C-]C(Cl)CO1  11 ± 1  -7 ± 1
CC#CC(Cl)C[O-]>>[CH2-]C#CC(Cl)CO  21 ± 1  -1 ± 1
CC#CC(Cl)C[O-]>>C/[C-]=C1\OCC1Cl  21 ± 1  19 ± 1
CC1CCC/C(=C/OO)O1>>C=CCCCC(=O)COO  55 ± 1  6 ± 1
CC1=C(O)CBC=C1NP>>CC1=C(NP)CBC=C1O  32 ± 1  1 ± 1
O=[N+]([O-])C(Cl)C[O-]>>C=O.[O-][N+]([O-])=CCl  5 ± 1  2 ± 1
O=[N+]([O-])C(Cl)C[O-]>>O=[N+]([O-])C1CO1.[Cl-]  5 ± 1  -16 ± 1
O=[N+]([O-])C(Cl)C[O-]>>ClC1CO1.O=N[O-]  22 ± 1  -3 ± 1
O=[N+]([O-])C(Cl)C[O-]>>[O-][N+]([O-])=C(Cl)CO  26 ± 1  -16 ± 1
O=[N+]([O-])C(Cl)C[O-]>>O=CCCl.O=N[O-]  35 ± 1  -28 ± 1
O=[N+]([O-])C(Cl)C[O-]>>O=CC(Cl)N=O.[OH-]  38 ± 2  -1 ± 1
NCO[C@@H](SN)[C@H](O)C=O>>NCO.NS/C=C(\O)C=O  67 ± 1  4 ± 1
NCO[C@@H](SN)[C@H](O)C=O>>NCO/C(=C\C=O)SN.O  68 ± 1  8 ± 1
NCO[C@@H](SN)[C@H](O)C=O>>NSC(CO)OCNC=O  75 ± 1  -14 ± 1
CC1=C(Br)N(C#N)OCO1>>C=O.CC(=O)/C(Br)=N/C#N  10 ± 1  -31 ± 1
CC1=C(Br)N(C#N)OCO1>>C=O.CC(=O)/C(Br)=N\C#N  14 ± 1  -25 ± 1
CCC(C#[O+])COC>>CCC1C=[O+]COC1  30 ± 1  -1 ± 1
CCC(C#[O+])COC>>CCC(=C=O)C[OH+]C  36 ± 1  15 ± 1
CCC(C#[O+])COC>>CCC(C=O)/C=[O+]/C  46 ± 1  8 ± 1
CCC(C#[O+])COC>>CCC1C[O+]=C1OC  47 ± 1  -7 ± 1
CCC(C#[O+])COC>>CCCC(=O)/C=[O+]/C  59 ± 1  16 ± 1
C#CC1=CC(C)(O)N1>>C#CC(=N)/C=C(\C)O  20 ± 1  -16 ± 1
C#CC1=CC(C)(O)N1>>C#CC(=N)/C=C(/C)O  29 ± 1  -28 ± 1
C#CC1=CC(C)(O)N1>>C#CC1=NC(C)=C1.O  64 ± 1  43 ± 1
C#CC1=CC(C)(O)N1>>C#C[C@@H]1[C@@H]2N1[C@]2(C)O  81 ± 2  18 ± 1